Computed reactions, easiest found (electronic energies, gas phase; products apart; closed-shell steps only; from a machine-learned potential)

**C#CC/C=C/O[N+](=O)[O-]**
  C#CCC(C=O)ON=O   barrier 21.4 ± 2.1 kcal/mol, energy change -35.5 ± 0.7 kcal/mol
  C#CCC=C=O.O=NO   barrier 50.9 ± 0.6 kcal/mol, energy change -19.8 ± 0.6 kcal/mol

**C=CCCF**
  C=CC=C.F   barrier 60.6 ± 0.3 kcal/mol, energy change +8.9 ± 0.3 kcal/mol
  FCC1CC1   barrier 74.0 ± 0.4 kcal/mol, energy change +5.3 ± 0.3 kcal/mol
  C[C@@H]1C[C@H]1F   barrier 74.2 ± 0.4 kcal/mol, energy change +6.6 ± 0.3 kcal/mol
  C/C=C/CF   barrier 82.4 ± 0.3 kcal/mol, energy change -1.5 ± 0.4 kcal/mol
  C=CC(C)F   barrier 85.8 ± 0.4 kcal/mol, energy change -3.1 ± 0.3 kcal/mol
  C=C.C=CF   barrier 87.1 ± 2.0 kcal/mol, energy change +25.9 ± 0.3 kcal/mol
  C1=CCC1.F   barrier 96.8 ± 0.4 kcal/mol, energy change +20.5 ± 0.4 kcal/mol
  C#C.CCF   barrier 120.5 ± 0.3 kcal/mol, energy change +36.9 ± 0.4 kcal/mol